Easiest reactions found, calculated (gas phase, no zero-point energy; products apart; closed-shell steps only)

reaction, barrier, reaction energy (kcal/mol)
O=C(O)c1cc(-c2ccc(Cl)cc2)no1 -> Clc1ccc(-c2ccon2)cc1.O=C=O | 72.6 ± 1.1 | -6.6 ± 1.1
CC(C)(C)c1cc(CCl)on1 -> CC(C)(C)N=C=CC(=O)CCl | 57.4 ± 0.8 | -1.6 ± 0.8
CC(C)(C)c1cc(CCl)on1 -> CC(C)(C)C1=C/C(=C\Cl)[OH+][N-]1 | 94.8 ± 0.8 | +71.1 ± 0.8
CC(C)(C)c1cc(CCl)on1 -> C=C(C)C.ClCc1ccno1 | 107.7 ± 0.8 | +27.0 ± 0.8
CC(C)(C)c1cc(CCl)on1 -> CC(C)(C)C(C=C=CCl)N=O | 135.1 ± 2.1 | +64.6 ± 0.8